Isomers by computed energy, kcal/mol (gas phase, electronic energies; best shapes found; machine-learned potential, ±0.7 kcal/mol)

isomer,energy
CS(=O)(=O)CCCCO[N+](=O)[O-],0.0
CS(=O)(=O)CCCCOON=O,29.8
CS(=O)(O)=CCCCO[N+](=O)[O-],46.9

---

isomer,energy
CC(C)(Cl)C1=CCC=C1,0.0
C#C/C(=C\C)C(C)(C)Cl,31.4
C=C=C(C=C)C(C)(C)Cl,33.3